Isomers by computed energy, eV (electronic energies, gas phase; best shapes found; machine-learned potential, ±0.03 eV)

isomer,energy
CC(=O)C(F)CC=S,0.00
CC(=O)C(F)/C=C/S,0.05
C[C@@H](O)[C@H](F)C=C=S,0.53
C=C(O)C(F)/C=C/S,0.54
C[C@]1(O)[C@@H](C=S)[C@H]1F,0.98
C[C@]1(O)/C(=C\S)[C@H]1F,1.49
C[C@]12O[C@H](S)[C@H]1[C@H]2F,1.53

isomer,energy
CCC(=O)/C=N/C,0.00
CNC1CCC1=O,0.50
CNC1=C(O)CC1,0.99

isomer,energy
CNC[C@H]1C[C@@H](C)[C@H](O)N1,0.00
CCCC(CNC)/N=C\O,0.08
CNC[C@H](N)C[C@@H](C)C=O,0.30
CNC[C@H]1C[C-](C)[C@H](O)[NH2+]1,2.84

isomer,energy
C[C@@H](N)[C@](C)(O)C(=O)O,0.00
CC(O)(O)C(C)(O)C=N,0.80
C[C@]1(O)[C@H](N)CC1(O)O,1.17
C[C-]([OH2+])C(N)CC(=O)O,3.33

isomer,energy
CC(C=O)OCN(C)N,0.00
CN(N)COCCC=O,0.08
CN(N)CO[C@H]1C[C@@H]1O,0.90

isomer,energy
NC(=S)C(=O)O,0.00
N=C(S)C(=O)O,0.37
N=C1SC1(O)O,1.73